Calculated reactions, lowest barriers found (electronic energies, gas phase; relative to separate molecules; closed-shell steps only; from a machine-learned potential)

product, barrier, reaction energy (kcal/mol)

Reactions of FC1(Cl)NOO1.O=CON=S
O=CONSN1OOC1(F)Cl	26 ± 1	-23 ± 1


Reactions of C[C@@]12[C@@H](Br)[C@@H]1CS[C@H]2N
C[C@@]1(C=N)[C@@H](Br)[C@@H]1CS	50 ± 1	+16 ± 1
C[C@@]1(CBr)C=CS[C@H]1N	72 ± 1	-9 ± 1


Reactions of C#CC#C[C@H]1S[C@@H]1C
CC1C=C=C=C=CS1	59 ± 1	+37 ± 1
C#CC#C/C(S)=C/C	60 ± 2	0 ± 1
C#C[C-]=C=C1[SH+]C1C	62 ± 1	+55 ± 1


Reactions of C1=CCC=C1.COC(=O)CCC(=O)O
COC(=O)[C@H](CC(=O)O)[C@H]1C=CCC1	54 ± 2	-18 ± 1
COC(=O)[C@H]1CC=C[C@H]1CCC(=O)O	71 ± 2	-19 ± 1